Lowest calculated barriers found (gas phase, electronic energies; reactants and products apart; closed-shell steps only)

reactant: C/N=C1\CC1=O.CCCC1=CS1
product: CCCC(=S)[C@@H]1O[C@@]12C/C2=N\C
barrier: 39 ± 4 kJ/mol
reaction energy: -171 ± 4 kJ/mol

reactant: C/N=C1\CC1=O.CCCC1=CS1
product: C=N[C@@]1([C@@]2(CCC)CS2)CC1=O
barrier: 74 ± 4 kJ/mol
reaction energy: -271 ± 4 kJ/mol

reactant: CC#C/C(=N\N)NN
product: CC=C=C(N=N)NN
barrier: 177 ± 2 kJ/mol
reaction energy: +53 ± 2 kJ/mol

reactant: CC#C/C(=N\N)NN
product: C=C=C=C([N-]N)[NH2+]N
barrier: 261 ± 2 kJ/mol
reaction energy: +221 ± 2 kJ/mol

reactant: CCSC(=N)OC
product: C=C.COC(N)=S
barrier: 208 ± 2 kJ/mol
reaction energy: +57 ± 2 kJ/mol

reactant: CCSC(=N)OC
product: CCSC(=O)NC
barrier: 234 ± 2 kJ/mol
reaction energy: -88 ± 2 kJ/mol

reactant: CCSC(=N)OC
product: CCSC#N.CO
barrier: 268 ± 2 kJ/mol
reaction energy: +62 ± 2 kJ/mol

reactant: CCSC(=N)OC
product: CCNC(=S)OC
barrier: 284 ± 2 kJ/mol
reaction energy: -36 ± 2 kJ/mol

reactant: CCSC(=N)OC
product: CCS.COC#N
barrier: 292 ± 2 kJ/mol
reaction energy: +114 ± 2 kJ/mol

reactant: CCSC(=N)OC
product: C=C.COC(=N)S
barrier: 321 ± 2 kJ/mol
reaction energy: +109 ± 2 kJ/mol

reactant: N=NC1C/C1=C(\[SiH3])P
product: N#N.[SiH3]C(P)C1=CC1
barrier: 98 ± 2 kJ/mol
reaction energy: -154 ± 2 kJ/mol

reactant: N=NC1C/C1=C(\[SiH3])P
product: C=C1C=NN[PH2]=C1[SiH3]
barrier: 123 ± 9 kJ/mol
reaction energy: -89 ± 2 kJ/mol